Calculated reaction energies (gas phase, no zero-point energy; products apart; closed-shell steps only; machine-learned potential, ±3 kJ/mol)

# CS(=O)(=O)c1cc(N)no1

| product | reaction energy (kJ/mol) | kind |
|---|---|---|
| C=S(=O)(O)c1cc(N)no1 | 194 | [1,3] hydrogen shift |
| CS(=O)(=O)c1cc(=N)[nH]o1 | 87 | [1,3] hydrogen shift |
| Cn1oc(=S(=O)=O)cc1N | 132 | [1,5] shift of a group |
| NC1=NOC2(C1)CS2(=O)=O | 141 |  |

# Nc1cc(O)no1

| product | reaction energy (kJ/mol) | kind |
|---|---|---|
| Nc1cc(=O)[nH]o1 | 8 | [1,3] hydrogen shift |
| [NH2+]=C1CC([O-])=NO1 | 102 | [1,3] hydrogen shift |
| N=C1CC(O)=NO1 | 34 | [1,3] hydrogen shift |
| NC1=C=C(O)NO1 | 202 |  |
| N=c1cc(O)[nH]o1 | 78 | [1,5] hydrogen shift |

# C=COC1(N(C)C)CCS1

| product | reaction energy (kJ/mol) | kind |
|---|---|---|
| CC=O.CN(C)C1=CCS1 | 32 | loss of acetaldehyde |
| CN(C)C(=S)CCCC=O | -122 |  |
| C=CSCCC(=O)N(C)C | -122 |  |
| C=C.C=COC(=S)N(C)C | 25 | retro-[2+2] cycloaddition |

# O=C(O)c1cc(CCl)on1

| product | reaction energy (kJ/mol) | kind |
|---|---|---|
| N#CCC(=O)CCl.O=C=O | -124 | loss of carbon dioxide |
| ClCc1ccno1.O=C=O | -29 | loss of carbon dioxide |
| Oc1cc(CCl)on1.[C-]#[O+] | 78 | loss of carbon monoxide |
| O=C(O)/C(C=C=CCl)=N/O | 190 |  |